Isomers by computed energy, kJ/mol (gas phase, electronic energies; best shapes found; ±3 kJ/mol)

C[C@@]1(F)C=CNC[C@H]1O < CN/C=C\C(C)(F)C=O < CC(F)/C=C\NCC=O < C/C(F)=C/CNCC=O < C[C@@]1(F)[C@@H]2CNC[C@H]1O2
0, 69, 79, 88, 93